Calculated reactions and barriers (gas phase, no zero-point energy; products apart; closed-shell steps only; ±0.5 kcal/mol)

reactant: CC[O:1][C:2](CN)(CO)[CH3:3]
product: CC[OH:1].NC[C:2](CO)=[CH2:3]
bonds: broken O1–C2, C3–H4; formed O1–H4
reaction energy: 18.7 kcal/mol
barrier: 65.6 kcal/mol

reactant: CC(CN)(CO)[O:3][CH2:2][CH3:1]
product: CC(CN)(CO)[OH:3].[CH2:1]=[CH2:2]
bonds: broken C1–H4, C2–O3; formed O3–H4
reaction energy: 12.5 kcal/mol
barrier: 70.7 kcal/mol

reactant: CCO[C:1](C)(CN)[CH2:2][OH:3]
product: CCO[CH:1](C)CN.[CH2:2]=[O:3]
bonds: broken C1–C2, O3–H4; formed C1–H4
reaction energy: 21.0 kcal/mol
barrier: 104.4 kcal/mol

reactant: CCO[C:1](C)(CO)[CH2:2][NH2:3]
product: CCO[CH:1](C)CO.[CH2:2]=[NH:3]
bonds: broken C1–C2, N3–H4; formed C1–H4
reaction energy: 23.2 kcal/mol
barrier: 109.1 kcal/mol

---

reactant: C[C@H]1N=C[CH2:1][C@@H:2]1[NH2:3]
product: CC1N=C[CH:1]=[CH:2]1.[NH3:3]
bonds: broken C1–H4, C2–N3; formed N3–H4
reaction energy: 10.7 kcal/mol
barrier: 57.5 kcal/mol

reactant: C[C@H:1]1N=CC[C@@H:2]1[NH2:3]
product: C[C:1]1=[CH:2]CC=N1.[NH3:3]
bonds: broken C1–H4, C2–N3; formed N3–H4
reaction energy: 9.6 kcal/mol
barrier: 68.8 kcal/mol

reactant: N[C@H]1CC=[N:3][C@@H:2]1[CH3:1]
product: NC(CC=[NH:3])[CH:2]=[CH2:1]
bonds: broken C1–H4, C2–N3; formed N3–H4
reaction energy: 17.9 kcal/mol
barrier: 72.8 kcal/mol

reactant: N[C@@H]1[C@@H:2]([CH3:1])N=C[CH2:3]1
product: NC1[CH:2]=NC=[CH:3]1.[CH4:1]
bonds: broken C1–C2, C3–H4; formed C1–H4
reaction energy: 23.0 kcal/mol
barrier: 81.1 kcal/mol

reactant: C[C@@H]1[C@@H]([NH2:3])C[CH:2]=[N:1]1
product: C[C@@H]1[C@@H]2C[C@H:2]([NH:1]1)[NH:3]2
bonds: broken N3–H4; formed N1–H4, C2–N3
reaction energy: 25.3 kcal/mol
barrier: 87.2 kcal/mol